Computed reactant, transition state and product (electronic energies, gas phase; from a machine-learned potential, ±3 kJ/mol)

CC1(OCO)CC[SiH2]N1 → C=O.CC1(O)CC[SiH2]N1 (loss of formaldehyde)

22
reactant, positions in Å
C -0.20 0.10 2.15
C 0.10 0.10 0.66
O 0.36 -1.26 0.23
C -0.75 -2.11 0.13
O -1.38 -2.05 -1.13
C 1.39 0.84 0.33
C 1.44 1.12 -1.19
Si -0.37 1.34 -1.62
N -0.94 0.76 -0.09
H 0.61 -0.38 2.69
H -0.31 1.12 2.50
H -1.13 -0.43 2.37
H -1.52 -1.86 0.85
H -0.37 -3.11 0.33
H -0.73 -2.31 -1.79
H 1.38 1.78 0.88
H 2.24 0.26 0.67
H 1.83 0.25 -1.72
H 2.07 1.97 -1.42
H -0.80 2.74 -1.85
H -0.80 0.56 -2.80
H -1.87 0.44 0.09

22
transition state, 190 kJ/mol above the reactant
C -0.03 0.10 2.13
C 0.13 0.09 0.63
O 0.32 -1.33 0.26
C -0.96 -2.29 0.10
O -0.85 -2.42 -1.20
C 1.39 0.79 0.13
C 1.25 1.03 -1.38
Si -0.58 1.38 -1.59
N -0.97 0.69 -0.05
H 0.83 -0.38 2.61
H -0.12 1.12 2.49
H -0.93 -0.45 2.43
H -1.81 -1.72 0.50
H -0.71 -3.15 0.74
H 0.17 -1.58 -0.85
H 1.45 1.75 0.65
H 2.27 0.21 0.39
H 1.52 0.13 -1.94
H 1.91 1.83 -1.72
H -0.92 2.82 -1.64
H -1.22 0.72 -2.74
H -1.89 0.50 0.32

22
product, 40 kJ/mol relative to the reactant
C 0.09 0.74 2.28
C 0.13 0.40 0.81
O -0.18 -0.99 0.73
C -1.45 -3.42 -0.53
O -1.49 -2.51 -1.33
C 1.51 0.68 0.18
C 1.36 0.72 -1.35
Si -0.28 1.60 -1.55
N -0.81 1.19 0.04
H 0.80 0.12 2.83
H 0.34 1.79 2.43
H -0.91 0.55 2.68
H -1.95 -4.38 -0.74
H -0.92 -3.31 0.42
H -0.54 -1.15 -0.16
H 1.86 1.65 0.55
H 2.21 -0.09 0.51
H 1.27 -0.30 -1.73
H 2.21 1.18 -1.85
H -0.18 3.06 -1.76
H -1.12 1.07 -2.64
H -1.73 1.26 0.42

Bond lengths, start to saddle to product (Å; atoms in order): O3–C4 1.40, 1.61, 3.02; O5–H15 0.96, 1.37, 2.03; O3–H15 2.52, 1.14, 0.97


CSc1cccnc1C(N)=O → CSc1cccnc1C(=N)O ([1,3] hydrogen shift)

19
reactant, positions in Å
C -0.11 0.50 1.99
C -1.09 -0.37 2.42
C -1.53 -1.35 1.55
N -1.03 -1.49 0.32
C -0.08 -0.66 -0.10
C 0.42 0.39 0.70
C 0.42 -0.96 -1.50
N -0.01 -2.14 -1.98
O 1.15 -0.21 -2.12
S 1.75 1.50 0.31
C 1.01 2.54 -0.97
H 0.26 1.29 2.63
H -1.51 -0.29 3.42
H -2.30 -2.06 1.84
H 0.20 -2.36 -2.93
H -0.72 -2.64 -1.46
H 1.76 3.30 -1.18
H 0.82 1.95 -1.86
H 0.11 3.01 -0.60

19
transition state, 200 kJ/mol above the reactant
C -0.11 0.52 2.01
C -1.10 -0.32 2.48
C -1.57 -1.33 1.64
N -1.09 -1.52 0.42
C -0.12 -0.70 -0.04
C 0.40 0.35 0.72
C 0.32 -1.08 -1.40
N -0.05 -2.13 -2.06
O 1.15 -0.42 -2.14
S 1.73 1.43 0.25
C 0.96 2.42 -1.05
H 0.28 1.33 2.62
H -1.51 -0.20 3.48
H -2.34 -2.01 1.96
H 0.80 -1.48 -2.84
H -0.70 -2.81 -1.69
H 1.69 3.18 -1.31
H 0.74 1.80 -1.92
H 0.06 2.90 -0.67

19
product, 63 kJ/mol relative to the reactant
C -0.13 0.51 1.93
C -1.13 -0.31 2.44
C -1.59 -1.34 1.63
N -1.10 -1.57 0.41
C -0.13 -0.79 -0.08
C 0.40 0.29 0.66
C 0.30 -1.25 -1.44
N -0.10 -2.31 -2.00
O 1.18 -0.45 -2.08
S 1.73 1.36 0.18
C 0.90 2.42 -1.02
H 0.26 1.33 2.52
H -1.54 -0.15 3.42
H -2.37 -2.01 1.97
H 1.36 -0.90 -2.91
H -0.76 -2.78 -1.38
H 1.62 3.19 -1.29
H 0.62 1.85 -1.90
H 0.03 2.89 -0.57

Changing bonds at start, saddle and product (Å; atoms numbered as listed): N8–H15 1.00, 1.33, 2.23; O9–H15 2.49, 1.32, 0.97


CN(C)c1cccnc1[N+](=O)[O-] → CN(C)c1cccnc1ON=O ([1,2] shift of a group)

21
reactant, positions in Å
C 1.55 -0.11 0.22
C 2.21 0.48 1.30
C 1.46 1.09 2.29
N 0.13 1.12 2.27
C -0.46 0.54 1.26
C 0.16 -0.08 0.16
N -1.94 0.52 1.35
O -2.53 1.51 0.95
O -2.44 -0.48 1.83
N -0.61 -0.65 -0.87
C -1.24 0.32 -1.76
C 0.06 -1.69 -1.63
H 2.12 -0.59 -0.56
H 3.29 0.47 1.36
H 1.94 1.57 3.14
H -0.50 0.78 -2.43
H -1.73 1.11 -1.19
H -1.99 -0.19 -2.36
H -0.68 -2.20 -2.24
H 0.84 -1.30 -2.29
H 0.50 -2.42 -0.95

21
transition state, 216 kJ/mol above the reactant
C 1.57 -0.01 0.17
C 2.24 0.54 1.27
C 1.51 1.09 2.30
N 0.15 1.10 2.27
C -0.41 0.58 1.24
C 0.19 -0.01 0.11
N -2.06 0.07 1.49
O -2.06 1.28 0.99
O -3.00 -0.35 2.08
N -0.59 -0.62 -0.89
C -1.30 0.30 -1.77
C 0.11 -1.64 -1.66
H 2.13 -0.45 -0.64
H 3.32 0.54 1.31
H 1.97 1.52 3.17
H -0.62 0.81 -2.46
H -1.84 1.04 -1.19
H -2.02 -0.27 -2.36
H -0.63 -2.17 -2.25
H 0.85 -1.22 -2.34
H 0.60 -2.33 -0.98

21
product, -26 kJ/mol relative to the reactant
C 1.62 -0.04 0.17
C 2.32 0.57 1.21
C 1.61 1.24 2.19
N 0.27 1.29 2.20
C -0.38 0.71 1.22
C 0.23 0.03 0.14
N -2.29 -0.56 1.65
O -1.75 0.78 1.27
O -3.44 -0.54 1.62
N -0.56 -0.58 -0.85
C -1.39 0.34 -1.62
C 0.14 -1.51 -1.71
H 2.16 -0.56 -0.61
H 3.39 0.53 1.25
H 2.11 1.73 3.01
H -0.78 0.95 -2.30
H -1.95 0.99 -0.96
H -2.10 -0.25 -2.21
H -0.60 -2.03 -2.32
H 0.85 -1.02 -2.38
H 0.67 -2.25 -1.11

Bond lengths, start to saddle to product (Å; atoms in order): C5–N7 1.48, 1.74, 2.33; C5–O8 2.31, 1.81, 1.38